Isomers by computed energy, kcal/mol (gas phase, electronic energies; best shapes found)

C=C(C(=S)C=N)C(C)C < C/C(=C1\SC1=N)C(C)C < C=C(C(S)=C=N)C(C)C < C=C(C([S-])=C=[NH2+])C(C)C
0.0, 6.3 ± 0.7, 7.5 ± 0.6, 25.1 ± 0.6

NC(=O)C1=CCCC1C(F)F < N=C(O)C1=CCCC1C(F)F < O=C1N[C@@]12CCC[C@@H]2C(F)F
0.0, 12.6 ± 0.8, 36.5 ± 0.8

C1C[C@@H]2S[C@@H]2C1 < SC1C=CCC1 < CC/C=C\C=S < C/C=C\C=C\S < C=CCCC=S < S[C@H]1[C@H]2CC[C@@H]12
0.0, 5.0 ± 0.4, 17.0 ± 0.4, 17.5 ± 0.4, 22.9 ± 0.4, 35.1 ± 0.4

ClC1C=NCN=N1 < ClC1CN=CN=N1 < Cl[C@@H]1[C@H]2NC=NN12 < N=C/N=N\C=C\Cl
0.0, 1.4 ± 0.5, 7.5 ± 0.5, 18.5 ± 0.5

CC(=O)C1CCC=C1c1ccco1 < O=CCC1CCC=C1c1ccco1 < C1=C(c2ccco2)[C@@H]([C@@H]2CO2)CC1
0.0, 8.2 ± 0.5, 28.9 ± 0.5

CC(=O)C1C=CCC1 < O=CCC1C=CCC1 < OC/C=C1\C=CCC1 < C1=C[C@@H]([C@@H]2CO2)CC1
0.0, 6.7 ± 0.3, 13.6 ± 0.3, 28.7 ± 0.3